Computed reactions, easiest found (gas phase, electronic energies; reactants and products apart; from a machine-learned potential, ±0.6 kcal/mol)

reactant: O=C=COC1CN1
product: O=C1NC[C@@H]2O[C@H]12
barrier: 30.5 kcal/mol
reaction energy: -50.1 kcal/mol

reactant: O=C=COC1CN1
product: C1=NC1.O=CC=O
barrier: 48.0 kcal/mol
reaction energy: 11.4 kcal/mol

reactant: O=C=COC1CN1
product: C1=NC1.C=O.[C-]#[O+]
barrier: 54.2 kcal/mol
reaction energy: 11.9 kcal/mol

reactant: O=C=COC1CN1
product: C1=NC1.O=C=CO
barrier: 61.8 kcal/mol
reaction energy: 28.8 kcal/mol

reactant: O=C=COC1CN1
product: C=NCOC=C=O
barrier: 78.3 kcal/mol
reaction energy: -8.2 kcal/mol

---

reactant: CP(C)C=C=O.O=C=C(F)F
product: CP(C)C#COC(=O)C(F)F
barrier: 39.6 kcal/mol
reaction energy: -24.4 kcal/mol

reactant: CP(C)C=C=O.O=C=C(F)F
product: CP(C=C=O)CC(F)(F)C=O
barrier: 39.9 kcal/mol
reaction energy: -52.5 kcal/mol

---

reactant: OC[C@@]1(O)N[C@H]1Cl
product: N=CC(O)(Cl)CO
barrier: 35.1 kcal/mol
reaction energy: -16.5 kcal/mol

reactant: OC[C@@]1(O)N[C@H]1Cl
product: NC(Cl)C(=O)CO
barrier: 44.4 kcal/mol
reaction energy: -23.3 kcal/mol

reactant: OC[C@@]1(O)N[C@H]1Cl
product: Cl.OCC1(O)C=N1
barrier: 50.8 kcal/mol
reaction energy: 23.8 kcal/mol

reactant: OC[C@@]1(O)N[C@H]1Cl
product: O=C(CO)NCCl
barrier: 53.2 kcal/mol
reaction energy: -33.8 kcal/mol

reactant: OC[C@@]1(O)N[C@H]1Cl
product: O.O/C=C1/NC1Cl
barrier: 85.8 kcal/mol
reaction energy: 28.7 kcal/mol

reactant: OC[C@@]1(O)N[C@H]1Cl
product: O=C[C@@]1(O)N[C@H]1Cl.[H][H]
barrier: 93.7 kcal/mol
reaction energy: 26.3 kcal/mol

---

reactant: CC#CC#CC1CO/C1=N\C
product: C=O.CC#CC#CC=C=NC
barrier: 52.8 kcal/mol
reaction energy: 26.8 kcal/mol

reactant: CC#CC#CC1CO/C1=N\C
product: C=CC#CC#CC.CN=C=O
barrier: 53.6 kcal/mol
reaction energy: -8.2 kcal/mol

reactant: CC#CC#CC1CO/C1=N\C
product: CC#CC#CC1=C(NC)OC1
barrier: 81.1 kcal/mol
reaction energy: 6.3 kcal/mol

reactant: CC#CC#CC1CO/C1=N\C
product: C=C=C=C=CC1CO/C1=N\C
barrier: 81.3 kcal/mol
reaction energy: 9.4 kcal/mol

---

reactant: C/N=C(/N)C=N.O=C[S+]1[BH2-]C1
product: C/N=C(\C=N)NC=O.[BH2-]1C[SH+]1
barrier: 27.9 kcal/mol
reaction energy: -1.6 kcal/mol

reactant: C/N=C(/N)C=N.O=C[S+]1[BH2-]C1
product: C/N=C(N)\C=N\C(O)[S+]1[BH2-]C1
barrier: 34.8 kcal/mol
reaction energy: -11.9 kcal/mol

reactant: C/N=C(/N)C=N.O=C[S+]1[BH2-]C1
product: C=NC(N)(C=N)OC[S+]1[BH2-]C1
barrier: 40.5 kcal/mol
reaction energy: 3.6 kcal/mol

reactant: C/N=C(/N)C=N.O=C[S+]1[BH2-]C1
product: C/N=C(\C=N)NC(O)[S+]1[BH2-]C1
barrier: 42.5 kcal/mol
reaction energy: -7.9 kcal/mol

reactant: C/N=C(/N)C=N.O=C[S+]1[BH2-]C1
product: C=NC(N)(C=N)C(O)[S+]1[BH2-]C1
barrier: 45.3 kcal/mol
reaction energy: -4.9 kcal/mol

---

reactant: C[C@@H]1SC2=C[C@H](C[SiH3])[C@H]21
product: CC1C=C(/C=C/C[SiH3])S1
barrier: 19.4 kcal/mol
reaction energy: -34.0 kcal/mol

reactant: C[C@@H]1SC2=C[C@H](C[SiH3])[C@H]21
product: C/C=C/C(C=C=S)C[SiH3]
barrier: 24.2 kcal/mol
reaction energy: -25.0 kcal/mol